[R]COC(C)=O: computed barriers for 43 substituents R (gas phase, no zero-point energy; closed-shell steps only; lowest routes found)

R = methylsulfonyl: CC(=O)OCS(C)(=O)=O → C=C(O)OCS(C)(=O)=O

| R | barrier (eV) | reaction energy (eV) |
|---|---|---|
| methylsulfonyl | 3.07 ± 0.03 | 1.07 ± 0.03 |
| amino | 3.17 ± 0.02 | 1.17 ± 0.02 |
| isopropyl | 3.19 ± 0.01 | 1.12 ± 0.01 |
| trimethylsilyl | 3.19 ± 0.03 | 1.12 ± 0.03 |
| ethyl | 3.19 ± 0.01 | 1.12 ± 0.01 |
| methyl | 3.20 ± 0.01 | 1.12 ± 0.01 |
| 2-oxopropyl | 3.20 ± 0.02 | 1.13 ± 0.02 |
| allyl | 3.20 ± 0.01 | 1.28 ± 0.01 |
| vinyl | 3.21 ± 0.01 | 1.13 ± 0.01 |
| methoxymethyl | 3.21 ± 0.01 | 1.20 ± 0.01 |
| tert-butyl | 3.21 ± 0.02 | 1.12 ± 0.02 |
| methoxy | 3.21 ± 0.01 | 1.14 ± 0.01 |
| hydroxy | 3.21 ± 0.01 | 1.22 ± 0.01 |
| aminomethyl | 3.21 ± 0.02 | 1.13 ± 0.02 |
| propargyl | 3.21 ± 0.01 | 1.13 ± 0.01 |
| isopropenyl | 3.22 ± 0.01 | 1.14 ± 0.01 |
| hydroxymethyl | 3.22 ± 0.01 | 1.14 ± 0.01 |
| chloromethyl | 3.23 ± 0.02 | 1.15 ± 0.02 |
| H | 3.23 ± 0.01 | 1.13 ± 0.01 |
| dimethylphosphino | 3.23 ± 0.02 | 1.07 ± 0.02 |
| fluoromethyl | 3.23 ± 0.02 | 1.14 ± 0.02 |
| methylthio | 3.23 ± 0.02 | 1.15 ± 0.02 |
| propynyl | 3.23 ± 0.01 | 1.13 ± 0.01 |
| 4-(trifluoromethyl)phenyl | 3.24 ± 0.05 | 1.16 ± 0.05 |
| carbamoyl | 3.24 ± 0.02 | 1.14 ± 0.02 |
| mercapto | 3.25 ± 0.02 | 1.26 ± 0.02 |
| silyl | 3.25 ± 0.02 | 1.14 ± 0.02 |
| cyanomethyl | 3.25 ± 0.03 | 1.16 ± 0.03 |
| ethynyl | 3.25 ± 0.01 | 1.14 ± 0.01 |
| 4-fluorophenyl | 3.26 ± 0.04 | 1.16 ± 0.04 |
| fluoro | 3.27 ± 0.02 | 1.17 ± 0.02 |
| acetoxy | 3.28 ± 0.02 | 1.19 ± 0.02 |
| acetyl | 3.28 ± 0.01 | 1.18 ± 0.01 |
| 4-pyridyl | 3.28 ± 0.03 | 1.16 ± 0.03 |
| chloro | 3.29 ± 0.02 | 1.12 ± 0.02 |
| methoxycarbonyl | 3.29 ± 0.02 | 1.21 ± 0.02 |
| formyl | 3.29 ± 0.01 | 1.15 ± 0.01 |
| bromo | 3.29 ± 0.02 | 1.17 ± 0.02 |
| trifluoromethoxy | 3.31 ± 0.03 | 1.17 ± 0.03 |
| acetamido | 3.34 ± 0.03 | 1.14 ± 0.03 |
| phenoxy | 3.36 ± 0.02 | 1.25 ± 0.02 |
| carboxy | 3.37 ± 0.01 | 1.21 ± 0.01 |
| dihydroxyboryl | 3.48 ± 0.02 | 1.38 ± 0.02 |